Easiest calculated reactions found for O=C(O)CCBr, by partner (gas phase, no zero-point energy; relative to separate molecules; products in contact; machine-learned potential, ±0.6 kcal/mol)

- phosphaethene → CPOC(=O)CCBr (barrier 13.1 kcal/mol, reaction energy -33.1 kcal/mol)
- hydrogen bromide → OC(O)(Br)CCBr (barrier 20.6 kcal/mol, reaction energy 5.3 kcal/mol)
- methyl vinyl ether → COC(C)OC(=O)CCBr (barrier 22.6 kcal/mol, reaction energy -19.8 kcal/mol)
- hydrazine → N[NH2+]CCC(=O)O.[Br-] (barrier 25.1 kcal/mol, reaction energy -14.2 kcal/mol)
- boron trifluoride → O/C(CCBr)=[O+]\[B-](F)(F)F (barrier 28.3 kcal/mol, reaction energy -13.3 kcal/mol)
- hydrogen fluoride → OC(O)(F)CCBr (barrier 33.0 kcal/mol, reaction energy -0.2 kcal/mol)